Dissociation, calculated reaction energy (gas phase, no zero-point energy; products in contact; closed-shell steps only; from a machine-learned potential)

(reaction energy; kcal/mol)
C=CC(F)(C#CC)NC>>C=C/C(C#CC)=[NH+]\C.[F-]  +36.4 ± 0.7
C/C=C1\CC[C@H]1[C@@H](N)Br>>C/C=C1\CCC1C=[NH2+].[Br-]  +12.9 ± 0.7
C=C(C)OC(C)(CC)SN>>C=C(C)/[O+]=C(/C)CC.N[S-]  +52.9 ± 2.1
CC1=CC(SNN)=C(N)C1>>CC1=CC([S-])=C(N)C1.N=[NH2+]  +25.7 ± 2.1
CCC(F)N(C)C=N>>CC/C=[N+](/C)C=N.[F-]  +50.6 ± 0.6
COC([O-])(C#N)OO>>COC(=O)OO.[C-]#N  -7.6 ± 0.7